Loss of methanol, calculated reaction energy (electronic energies, gas phase; products apart; closed-shell steps only; from a machine-learned potential, ±0.6 kcal/mol)

reaction energy in kcal/mol
COO[C@H]1CCC[C@H](C(N)=O)C1 → CO.NC(=O)C1CCCC(=O)C1: -51.0
CO[C@H](N)[C@H](C)F → CC(F)C=N.CO: 18.3
CO[C@]1(CCN)N[C@@H]1N → CO.NCCC1=NC1N: 22.0
C/C(S)=C(/CCO)C(C)O → C=C(C(C)=S)C(C)O.CO: 21.4
COC(C)CC#CSC → C=CCC#CSC.CO: 19.8
C=CC(S/C=C/OC)P(C)C → C#CSC(C=C)P(C)C.CO: 35.1
CCC(CC)(CO)CS → CCC(=CS)CC.CO: 22.1
CC(S)CCOCO → CC(S)CC=O.CO: 11.3
COCC(C)/C(O)=C(\C)F → CC1CCC(F)=C1O.CO: 2.4
C=C(C)NC(C)CO → C=C(C)/N=C/C.CO: 22.9